Calculated reaction energies (gas phase, no zero-point energy; relative to separate molecules; products apart, ions in contact; closed-shell steps only; from a machine-learned potential)

reactant: C=C(C)CC=N
product: C#N.C=C(C)C
reaction energy: 31 ± 2 kJ/mol

reactant: C=C(C)CC=N
product: C=C1CC(N)C1
reaction energy: 45 ± 2 kJ/mol

reactant: C=C(C)CC=N
product: C[C@@H]1C[C@@H]1C=N
reaction energy: 25 ± 2 kJ/mol

reactant: C=C(C)CC=N
product: CC1(C)CC=N1
reaction energy: 23 ± 2 kJ/mol

reactant: C=C(C)CC=N
product: CC1CC=NC1
reaction energy: -57 ± 2 kJ/mol

reactant: C#CCc1cc(=O)c2ccccc2o1
product: O=C1c2ccccc2OC2=CC=CC12
reaction energy: -82 ± 2 kJ/mol

reactant: N=C(CN)CCl
product: N=CC(N)CCl
reaction energy: 6 ± 2 kJ/mol

reactant: N=C(CN)CCl
product: NC/C(N)=C\Cl
reaction energy: 12 ± 2 kJ/mol

reactant: N=C(CN)CCl
product: N/C=C(/N)CCl
reaction energy: 10 ± 2 kJ/mol

reactant: N=C(CN)CCl
product: NCC1(Cl)CN1
reaction energy: 68 ± 2 kJ/mol

reactant: N=C(CN)CCl
product: NC1(CCl)CN1
reaction energy: 59 ± 2 kJ/mol

reactant: N=C(CN)CCl
product: CCl.N#CCN
reaction energy: 34 ± 2 kJ/mol

reactant: N=C(CN)CCl
product: C=N.N=CCCl
reaction energy: 114 ± 2 kJ/mol

reactant: CNN(C)C#CC(C)Cl
product: C=N.CN=C=CC(C)Cl
reaction energy: -75 ± 3 kJ/mol

reactant: CNN(C)C#CC(C)Cl
product: C/N=[N+](C)\[C-]=C\C(C)Cl
reaction energy: 30 ± 3 kJ/mol

reactant: CNN(C)C#CC(C)Cl
product: CC(Cl)C#CN(C)CN
reaction energy: -100 ± 3 kJ/mol

reactant: CC(=N)C1CCC1.CCO
product: CCOC(C)(N)C1CCC1
reaction energy: -55 ± 3 kJ/mol

reactant: CC(=N)C1CCC1.CCO
product: C.CCOC(=N)C1CCC1
reaction energy: -35 ± 3 kJ/mol

reactant: C[Si](C)(C)C(=N)CC=O
product: C[Si](C)(C)/C(N)=C\C=O
reaction energy: -33 ± 3 kJ/mol

reactant: C[Si](C)(C)C(=N)CC=O
product: CC1CC(=N)[Si](C)(C)O1
reaction energy: -122 ± 3 kJ/mol

reactant: C[Si](C)(C)C(=N)CC=O
product: C[Si](C)(C)C(=N)/C=C/O
reaction energy: 18 ± 3 kJ/mol

reactant: C[Si](C)(C)C(=N)CC=O
product: C[Si](C)(C)C1=CC(O)N1
reaction energy: 82 ± 3 kJ/mol

reactant: C[Si](C)(C)C(=N)CC=O
product: C[Si]1(C)CC(O)CC1=N
reaction energy: -14 ± 3 kJ/mol

reactant: CC(=N)Cl.CS
product: CSC(C)(N)Cl
reaction energy: -64 ± 2 kJ/mol

reactant: CC(=N)Cl.CS
product: C/N=C(/C)Cl.S
reaction energy: 5 ± 2 kJ/mol

reactant: O=C1C=NOC1.O=NC1=C=[S+]N=C1[O-]
product: O=NC1=C[S+]=NC1=O.[O-]c1cnoc1
reaction energy: -201 ± 9 kJ/mol